Easiest reactions found, calculated (electronic energies, gas phase; relative to the pair in contact; products in contact; closed-shell steps only)

reaction, reaction energy, barrier (kJ/mol)
C=CO.CC#[O+]>>C=COC(C)=[OH+],-74 ± 1,129 ± 1
C=CO.CC#[O+]>>C/C=[O+]/C(C)=O,-85 ± 1,209 ± 1
C[S-].O/C=C/S>>CS.[O-]/C=C/S,16 ± 2,17 ± 2
C[S-].O/C=C/S>>CS.O=CC[S-],-13 ± 2,146 ± 2
C[S-].O/C=C/S>>CS/C=C\O.[SH-],17 ± 2,197 ± 2
O/C=C/c1ccc(Cl)cc1.[Br-]>>O=CCc1ccc(Cl)cc1.[Br-],1 ± 3,142 ± 3
CP(C)/C=C/O.[N-]=[N+]=[N-]>>CP(C)/C=C/O[NH-].N#N,128 ± 3,240 ± 3
CP(C)/C=C/O.[N-]=[N+]=[N-]>>CP(C)[C@H]1[N-][C@@H]1O.N#N,3 ± 3,254 ± 9
CP(C)/C=C/O.[N-]=[N+]=[N-]>>CP(C)/[C-]=C/O.[N-]=[N+]=N,214 ± 3,287 ± 3
C=[O+]C.O=C(O)C/C=C\O>>C=O.COC(=[OH+])C/C=C\O,-10 ± 2,240 ± 2
O=[N+]([O-])/C=C\O.O=[N+]=O>>N#[O+].O=[O+]N([O-])/C=C\O,122 ± 3,156 ± 3